Calculated reactions, lowest barriers found (gas phase, electronic energies; products apart; from a machine-learned potential, ±2 kcal/mol)

O=C1OCC1(O)N=S

| product | reaction energy (kcal/mol) | barrier (kcal/mol) | kind |
|---|---|---|---|
| O=C=[O+]C/C(O)=N/[S-] | 24.0 | 26.2 | ring opening |
| C=C(O)N=S.O=C=O | -27.2 | 29.9 | retro-[2+2] cycloaddition |
| O=C1OCC(O)=NS1 | -41.8 | 31.2 | [1,3] shift of a group |
| O=C1OCSN=C1O | -34.5 | 39.4 | [1,3] shift of a group |
| COC(=O)C(=O)N=S | -4.1 | 86.6 |  |